[1,5] shift of a group, calculated barrier (electronic energies, gas phase; closed-shell steps only; ±3 kJ/mol)

(barrier; kJ/mol)
CC/C(C#CO)=N/C(C)Br → C/C=N/C(=C=C(O)Br)CC: 76
NC/C=C/C(Br)=C\CBr → C=C/C(Br)=C\C(Br)CN: 132
CC1(C)OC=C(N)C1(N)Cl → CC1(C)[NH2+]C1(Cl)/C(N)=C\[O-]: 259
CC1(S)C=CC=C1O → CC1(O)C=CC=C1S: 197
C=N/C(C)=C\C(C)(N)F → CC/N=C(C)\C=C(/N)F: 281
C=N/C=N\C(N)CC → CCC/N=C\N=C\N: 233